Calculated reaction energies (gas phase, no zero-point energy; products apart; closed-shell steps only; from a machine-learned potential, ±2 kJ/mol)

reaction, reaction energy (kJ/mol)
C=C1CSSC1CC >> C=C.CC1=CSSC1  +105
C=C1CSSC1CC >> C=C(C=S)C(S)CC  +67
C=C1CSSC1CC >> C=C(CS)C(=S)CC  +59